Computed reactions, easiest found (gas phase, electronic energies; ±0.6 kcal/mol)

reaction, barrier, reaction energy (kcal/mol)
CN1CCOC(=S)P1O>>CN(CCO)P([O-])C#[S+],44,34
CN1CCOC(=S)P1O>>C=CN(C)P(O)C(=O)S,54,-4
CN1CCOC(=S)P1O>>CN(CCOC=S)P=O,56,-6
CN1CCOC(=S)P1O>>C=NCCO/C(S)=P/O,58,36
CN1CCOC(=S)P1O>>C=CN(C)P(O)C(O)=S,74,0